Calculated reactions, lowest barriers found (gas phase, electronic energies; relative to separate molecules; products apart, ions in contact)

product, barrier, reaction energy (eV)

Reactions of C/C=C(\CC)OC=O
CCC(=O)C(C)C=O	2.22 ± 0.02	-0.18 ± 0.01  ([1,3] shift of a group)
CC#CCC.O=CO	2.48 ± 0.02	1.02 ± 0.01  (loss of formic acid)
C/C=C(/O)CC.[C-]#[O+]	2.79 ± 0.01	0.31 ± 0.01  (loss of carbon monoxide)
C.C=CC(=C)OC=O	3.57 ± 0.09	0.90 ± 0.01  (loss of methane)
CC[C@@]12O[C@@H]1O[C@H]2C	3.77 ± 0.01	1.65 ± 0.02

---

Reactions of CC(=O)/[NH+]=C\Oc1ccccc1
CC(=[OH+])/N=C\Oc1ccccc1	1.86 ± 0.04	0.23 ± 0.04  ([1,3] hydrogen shift)
O=C1C[C@H]2C=C[C@@H](C=C2)O/C=[NH+]\1	3.72 ± 0.04	2.84 ± 0.04
C[C@@]1(O)[NH+]=COC2=C=CC=C[C@@H]21	4.52 ± 0.04	2.92 ± 0.04

---

Reactions of C/C(N)=C(/O)S.Cc1coc(Cl)n1
C[C@@]1([C@](C)(N)C(O)=S)COC(Cl)=N1	0.95 ± 0.04	-0.91 ± 0.04  (addition)
C/C(N)=C(/O)[S-].CC1=NC(Cl)[O+]=C1	1.12 ± 0.04	0.84 ± 0.10  (hydrogen transfer between molecules)
C[C@@H]1N=C(Cl)O[C@H]1[C@](C)(N)C(=O)S	1.31 ± 0.04	-1.18 ± 0.04  (addition)

---

Reactions of O=CC1=C(S)CC=C1
O/C=C1/C=CCC1=S	0.20 ± 0.02	-0.12 ± 0.02  ([1,5] hydrogen shift)
O=CC1=CC=CC1S	1.33 ± 0.02	0.15 ± 0.02  ([1,5] hydrogen shift)
O=CC1=CCC=C1S	1.47 ± 0.02	0.10 ± 0.02  ([1,5] hydrogen shift)

---

Reactions of CN(CN)N=O
C/N=N/OCN	1.92 ± 0.02	0.14 ± 0.02  ([1,3] shift of a group)
C/N=N\O.C=N	2.17 ± 0.02	1.00 ± 0.02
C/N=C\N.N=O	2.48 ± 0.02	1.06 ± 0.09
CO/N=N/CN	2.52 ± 0.02	0.42 ± 0.02  ([1,3] shift of a group)
C=NCN.N=O	2.66 ± 0.02	1.51 ± 0.09
C=NC.NN=O	2.98 ± 0.02	1.02 ± 0.02

---

Reactions of CCC/C(N)=C(/C#N)CS
CC/C=C(/N)C(C#N)CS	2.09 ± 0.03	0.32 ± 0.03
CCCC(=[NH2+])C(C#N)C[S-]	2.16 ± 0.03	1.86 ± 0.03  ([1,3] hydrogen shift)
C=C(C#N)C(=N)CCC.S	2.24 ± 0.03	1.01 ± 0.03  (loss of hydrogen sulfide)
CCCC(=N)C(=C=N)CS	2.31 ± 0.03	1.07 ± 0.03  ([1,5] hydrogen shift)
CCCC(=N)C(C#N)CS	2.70 ± 0.03	0.20 ± 0.03  ([1,3] hydrogen shift)
CCC/C(N)=C1\CSC1=N	2.71 ± 0.03	0.24 ± 0.03
C=S.CCCC(N)=C=C=N	2.89 ± 0.03	2.85 ± 0.03

---

Reactions of OCN1CN=NCN1
C1N=NCNN1.C=O	2.07 ± 0.02	0.97 ± 0.02  (loss of formaldehyde)
C=NN=C.N=NCO	2.17 ± 0.03	0.97 ± 0.03  (retro-[4+2] cycloaddition)
C=N/N=C\N(N)CO	2.88 ± 0.02	-0.21 ± 0.03
C=NNC/N=N\CO	2.91 ± 0.03	0.69 ± 0.03
N=C/N=N\CNCO	3.33 ± 0.09	-0.12 ± 0.03
C=NN(CO)CN=N	3.34 ± 0.03	0.34 ± 0.03

---

Reactions of CN(CC(N)=O)N=O
CN(CC(=N)O)N=O	2.13 ± 0.02	0.63 ± 0.02  ([1,3] hydrogen shift)
N=C=O.[CH2-]/[N+](C)=N\O	2.38 ± 0.03	1.91 ± 0.02  (loss of isocyanic acid)
C=NCC(N)=O.N=O	2.59 ± 0.02	1.47 ± 0.09
CN(C=C=O)N=O.N	3.30 ± 0.02	1.92 ± 0.02  (loss of ammonia)
C=C(N)O.C=NN=O	3.31 ± 0.02	2.40 ± 0.03